Computed reactions, easiest found (electronic energies, gas phase; relative to separate molecules; products apart, ions in contact; closed-shell steps only; machine-learned potential, ±0.6 kcal/mol)

{"reactant": "C=CC=C(N)N.C[SiH](O)CO", "reactions_kcal_mol": [{"product": "C=CCC(N)(N)OC[SiH](C)O", "barrier": 30.8, "reaction_energy": -16.5, "type": "addition"}, {"product": "C/C=C\\C(N)(N)C[SiH](O)CO", "barrier": 56.0, "reaction_energy": -8.2, "type": "addition"}, {"product": "C[SiH](O)COC/C=C\\C(N)N", "barrier": 64.5, "reaction_energy": -2.4, "type": "addition"}]}

{"reactant": "CC(C)=C=NC(C)N", "reactions_kcal_mol": [{"product": "CC(C)C#N.CC=N", "barrier": 26.9, "reaction_energy": -8.4}, {"product": "C=CN.CC(C)C#N", "barrier": 32.6, "reaction_energy": -5.4}]}

{"reactant": "[NH2+]=CCC1CC1", "reactions_kcal_mol": [{"product": "C1C[C@H]2C[C@H]2[NH2+]1", "barrier": 56.8, "reaction_energy": -5.6}, {"product": "C1=CC1.C=C[NH3+]", "barrier": 72.9, "reaction_energy": 59.5}, {"product": "C=N.[CH2+]C1CC1", "barrier": 92.1, "reaction_energy": 51.7}]}

{"reactant": "OC1=C(F)NBO1", "reactions_kcal_mol": [{"product": "OC1=[O+][BH2-]N=C1F", "barrier": 49.9, "reaction_energy": 22.5, "type": "[1,2] hydrogen shift"}, {"product": "O=C=C(F)NBO", "barrier": 60.5, "reaction_energy": 12.3}, {"product": "[OH+]=C(F)C12N[BH-]1O2", "barrier": 116.6, "reaction_energy": 27.1}]}

{"reactant": "C[C@H]1[C@@H](O)C(F)=C[Si@@H]1C", "reactions_kcal_mol": [{"product": "C/C=C/C(F)=C\\[SiH](C)O", "barrier": 54.3, "reaction_energy": -25.3}, {"product": "C[C@H]1[C@H]2O[C@@]2(F)C[Si@@H]1C", "barrier": 65.6, "reaction_energy": 4.5}, {"product": "CC1C=C(F)C=[Si]1C.O", "barrier": 73.6, "reaction_energy": 33.2, "type": "loss of water"}, {"product": "C.CC1[SiH]=CC(F)=C1O", "barrier": 82.0, "reaction_energy": 46.0, "type": "loss of methane"}, {"product": "C[C@@H](C=O)[Si@@H](C)/C=C/F", "barrier": 82.2, "reaction_energy": 5.7}]}

{"reactant": "C/C=C(C#N)/N=C1/OC1(O)F", "reactions_kcal_mol": [{"product": "C/C=C(C#N)/N=C(/O)C(=O)F", "barrier": 11.8, "reaction_energy": -32.7}, {"product": "C[C@H]1C(C#N)=NC(=O)[C@]1(O)F", "barrier": 16.8, "reaction_energy": -40.3, "type": "[1,5] shift of a group"}, {"product": "C/C=C(\\C#N)NC(=O)C(=O)F", "barrier": 22.9, "reaction_energy": -48.0}, {"product": "C/C=C(C#N)/N=C1/OC1=O.F", "barrier": 49.1, "reaction_energy": 9.5, "type": "loss of hydrogen fluoride"}]}

{"reactant": "C=CCCC=[NH2+]", "reactions_kcal_mol": [{"product": "[NH3+]C1CC=CC1", "barrier": 31.4, "reaction_energy": -15.3}, {"product": "C=CC[NH2+]C=C", "barrier": 38.0, "reaction_energy": 12.2, "type": "[3,3] sigmatropic shift"}, {"product": "C1=CC[NH2+]CC1", "barrier": 44.2, "reaction_energy": -15.0}, {"product": "CC1CC=C[NH2+]1", "barrier": 50.6, "reaction_energy": -12.5}, {"product": "C1=C[NH2+]CCC1", "barrier": 51.3, "reaction_energy": -13.0}, {"product": "C=C=C.C=C[NH3+]", "barrier": 66.4, "reaction_energy": 40.2}, {"product": "C=C=[NH2+].C=CC", "barrier": 67.5, "reaction_energy": 45.5, "type": "loss of propene"}]}

{"reactant": "CN1CCON1.CP1C=NC1S", "reactions_kcal_mol": [{"product": "C=NC(S)P(C)N1OCCN1C", "barrier": 53.5, "reaction_energy": -22.0}]}